Calculated reactions, lowest barriers found (gas phase, electronic energies; reactants and products apart; closed-shell steps only; from a machine-learned potential)

{
  "reactant": "COCC(=O)CC(=O)F",
  "reactions_kcal_mol": [
    {
      "product": "COC/C(O)=C\\C(=O)F",
      "barrier": 60.8,
      "reaction_energy": 1.0,
      "error": 0.6,
      "type": "[1,3] hydrogen shift"
    },
    {
      "product": "COC/C(O)=C/C(=O)F",
      "barrier": 62.3,
      "reaction_energy": 0.1,
      "error": 0.6,
      "type": "[1,3] hydrogen shift"
    },
    {
      "product": "C=C(O)CC(=O)F.C=O",
      "barrier": 63.1,
      "reaction_energy": 17.9,
      "error": 0.6,
      "type": "loss of formaldehyde"
    },
    {
      "product": "C=C(O)F.COC=C=O",
      "barrier": 70.6,
      "reaction_energy": 60.9,
      "error": 0.6
    },
    {
      "product": "COCC(=O)/C=C(\\O)F",
      "barrier": 71.4,
      "reaction_energy": 6.5,
      "error": 0.6,
      "type": "[1,3] hydrogen shift"
    },
    {
      "product": "CO/C=C(/O)CC(=O)F",
      "barrier": 72.7,
      "reaction_energy": 9.0,
      "error": 0.6,
      "type": "[1,3] hydrogen shift"
    },
    {
      "product": "CO/C=C1/CC(O)(F)O1",
      "barrier": 74.2,
      "reaction_energy": 30.4,
      "error": 0.6
    }
  ]
}


{
  "reactant": "C=C1C2=C(C)SN12.O=C=C1SC1Cl",
  "reactions_kcal_mol": [
    {
      "product": "C=C1N2[S+]=C(C)[C@@]12[C@H](Cl)C([S-])=C=O",
      "barrier": 11.9,
      "reaction_energy": -42.9,
      "error": 2.4
    }
  ]
}


{
  "reactant": "O=C(Cl)CC(=O)CCl",
  "reactions_kcal_mol": [
    {
      "product": "C=C=O.O=C(Cl)CCl",
      "barrier": 45.0,
      "reaction_energy": 26.9,
      "error": 0.6,
      "type": "loss of ketene"
    },
    {
      "product": "Cl.O=C=CC(=O)CCl",
      "barrier": 47.1,
      "reaction_energy": 19.7,
      "error": 0.6,
      "type": "loss of hydrogen chloride"
    },
    {
      "product": "O=C(Cl)/C=C(/O)CCl",
      "barrier": 59.9,
      "reaction_energy": 2.8,
      "error": 0.6,
      "type": "[1,3] hydrogen shift"
    },
    {
      "product": "C=C(CCl)OC(=O)Cl",
      "barrier": 61.8,
      "reaction_energy": 10.9,
      "error": 0.6,
      "type": "[1,3] shift of a group"
    },
    {
      "product": "O=C(Cl)C/C(O)=C\\Cl",
      "barrier": 67.9,
      "reaction_energy": 8.9,
      "error": 0.6,
      "type": "[1,3] hydrogen shift"
    },
    {
      "product": "O=C(/C=C(\\O)Cl)CCl",
      "barrier": 68.1,
      "reaction_energy": 4.2,
      "error": 0.6,
      "type": "[1,3] hydrogen shift"
    }
  ]
}


{
  "reactant": "C[C@@H](O)[C@H](CN)CCF",
  "reactions_kcal_mol": [
    {
      "product": "C=C[C@@H](CN)[C@@H](C)O.F",
      "barrier": 63.3,
      "reaction_energy": 14.4,
      "error": 0.6,
      "type": "loss of hydrogen fluoride"
    },
    {
      "product": "C=C(CCF)C(C)O.N",
      "barrier": 70.8,
      "reaction_energy": 13.7,
      "error": 0.6,
      "type": "loss of ammonia"
    },
    {
      "product": "C/C=C(/CN)CCF.O",
      "barrier": 71.5,
      "reaction_energy": 11.3,
      "error": 0.6,
      "type": "loss of water"
    },
    {
      "product": "CC[C@@H](C=N)[C@@H](C)O.F",
      "barrier": 84.0,
      "reaction_energy": 3.9,
      "error": 0.7,
      "type": "loss of hydrogen fluoride"
    },
    {
      "product": "CC=O.NCCCCF",
      "barrier": 90.2,
      "reaction_energy": 13.5,
      "error": 0.7,
      "type": "loss of acetaldehyde"
    },
    {
      "product": "C.NCC(C=O)CCF",
      "barrier": 92.5,
      "reaction_energy": 10.6,
      "error": 0.7,
      "type": "loss of methane"
    },
    {
      "product": "C.NC/C(=C\\O)CCF",
      "barrier": 107.3,
      "reaction_energy": 13.2,
      "error": 0.6,
      "type": "loss of methane"
    },
    {
      "product": "C=N.CC(O)CCCF",
      "barrier": 107.3,
      "reaction_energy": 21.0,
      "error": 0.6
    }
  ]
}


{
  "reactant": "C/C=C(/C)CC.C=C(C)C(O)S",
  "reactions_kcal_mol": [
    {
      "product": "C=C[C@@](C)(CC)C[C@H](C)[C@@H](O)S",
      "barrier": 37.0,
      "reaction_energy": -17.9,
      "error": 0.8,
      "type": "addition"
    }
  ]
}


{
  "reactant": "O[C@@]12NO[C@]1(Cl)O2",
  "reactions_kcal_mol": [
    {
      "product": "O=[NH+]/C(O)=C(/[O-])Cl",
      "barrier": 10.0,
      "reaction_energy": -52.0,
      "error": 0.5
    }
  ]
}


{
  "reactant": "C=CC(C)(S)/N=C\\S",
  "reactions_kcal_mol": [
    {
      "product": "C=CC(C)([S-])/[NH+]=C\\S",
      "barrier": 30.7,
      "reaction_energy": 23.8,
      "error": 0.6,
      "type": "[1,3] hydrogen shift"
    }
  ]
}


{
  "reactant": "C=C(/N=C/C)C(C)(S)Br",
  "reactions_kcal_mol": [
    {
      "product": "C[C@@H]1CC([C@@](C)(S)Br)=N1",
      "barrier": 40.4,
      "reaction_energy": 3.5,
      "error": 0.6,
      "type": "ring closure (ring of 4)"
    },
    {
      "product": "C/C=N/[C@@]1(C)S[C@]1(C)Br",
      "barrier": 42.6,
      "reaction_energy": -5.3,
      "error": 0.7
    },
    {
      "product": "C/C=N/[C@@]1(C)S[C@@]1(C)Br",
      "barrier": 45.3,
      "reaction_energy": -4.3,
      "error": 0.7
    },
    {
      "product": "C=C=NCC.CC(=S)Br",
      "barrier": 61.4,
      "reaction_energy": 30.7,
      "error": 0.7
    }
  ]
}


{
  "reactant": "CP(C)C(=O)CC(=O)S(C)(=O)=O",
  "reactions_kcal_mol": [
    {
      "product": "C=S1(=O)OC(O)(P(C)C)CC1=O",
      "barrier": 52.9,
      "reaction_energy": 47.0,
      "error": 0.8
    },
    {
      "product": "CP(C)/C(O)=C\\C(=O)S(C)(=O)=O",
      "barrier": 53.3,
      "reaction_energy": 5.0,
      "error": 0.8,
      "type": "[1,3] hydrogen shift"
    },
    {
      "product": "C=S(=O)(O)C(=O)CC(=O)P(C)C",
      "barrier": 63.5,
      "reaction_energy": 44.5,
      "error": 0.8,
      "type": "[1,3] hydrogen shift"
    },
    {
      "product": "CP(C)C(=O)CS(C)(=O)=O.[C-]#[O+]",
      "barrier": 69.2,
      "reaction_energy": -1.6,
      "error": 2.2,
      "type": "loss of carbon monoxide"
    },
    {
      "product": "CP(C)C(=O)/C=C(/O)S(C)(=O)=O",
      "barrier": 70.2,
      "reaction_energy": 6.1,
      "error": 0.8,
      "type": "[1,3] hydrogen shift"
    }
  ]
}


{
  "reactant": "COCC(=O)CC=O",
  "reactions_kcal_mol": [
    {
      "product": "C=C(O)COC.[C-]#[O+]",
      "barrier": 46.9,
      "reaction_energy": 6.7,
      "error": 0.3,
      "type": "loss of carbon monoxide"
    },
    {
      "product": "COC/C(O)=C\\C=O",
      "barrier": 59.4,
      "reaction_energy": 0.1,
      "error": 0.3,
      "type": "[1,3] hydrogen shift"
    },
    {
      "product": "COC/C(O)=C/C=O",
      "barrier": 60.2,
      "reaction_energy": -5.2,
      "error": 0.3,
      "type": "[1,3] hydrogen shift"
    },
    {
      "product": "C=C(O)CC=O.C=O",
      "barrier": 60.9,
      "reaction_energy": 16.3,
      "error": 0.3,
      "type": "loss of formaldehyde"
    },
    {
      "product": "COCC(=O)/C=C/O",
      "barrier": 62.4,
      "reaction_energy": 2.3,
      "error": 0.3,
      "type": "[1,3] hydrogen shift"
    },
    {
      "product": "CO/C=C1\\CC(O)O1",
      "barrier": 63.0,
      "reaction_energy": 22.3,
      "error": 0.3
    },
    {
      "product": "CO/C=C1/CC(O)O1",
      "barrier": 64.2,
      "reaction_energy": 21.8,
      "error": 0.3
    },
    {
      "product": "COCC(=O)/C=C\\O",
      "barrier": 65.4,
      "reaction_energy": -6.0,
      "error": 0.3,
      "type": "[1,3] hydrogen shift"
    },
    {
      "product": "CO/C=C(/O)CC=O",
      "barrier": 69.1,
      "reaction_energy": 8.1,
      "error": 0.3,
      "type": "[1,3] hydrogen shift"
    },
    {
      "product": "C=C=O.COCC=O",
      "barrier": 71.0,
      "reaction_energy": 26.1,
      "error": 0.4,
      "type": "loss of ketene"
    },
    {
      "product": "C.O=CCC(=O)C=O",
      "barrier": 88.3,
      "reaction_energy": 1.9,
      "error": 2.0,
      "type": "loss of methane"
    }
  ]
}


{
  "reactant": "C#CC(C=C=O)/C=C/O",
  "reactions_kcal_mol": [
    {
      "product": "C=C1[C@@H](C=O)[C@@H]1C=C=O",
      "barrier": 50.6,
      "reaction_energy": -8.9,
      "error": 0.4
    },
    {
      "product": "C#C/C=C/C=O.C=C=O",
      "barrier": 75.4,
      "reaction_energy": 7.2,
      "error": 0.4,
      "type": "loss of ketene"
    }
  ]
}


{
  "reactant": "C[C@@H](N)[C@@H](O)P(O)C(F)=C=O",
  "reactions_kcal_mol": [
    {
      "product": "C[C@H]1[NH2+]P([O-])[C@@H]1O.O=C=CF",
      "barrier": 48.7,
      "reaction_energy": 22.0,
      "error": 0.8
    },
    {
      "product": "CC(N)C=O.O=C/C(F)=P/O",
      "barrier": 53.5,
      "reaction_energy": 8.2,
      "error": 0.9
    },
    {
      "product": "CC(N)C(O)P12=C(F)C1(O)O2",
      "barrier": 66.6,
      "reaction_energy": 9.2,
      "error": 0.8
    }
  ]
}